Computed reactions, easiest found (gas phase, electronic energies; products apart, ions in contact; machine-learned potential)

Start: COCC[N+](C)(C)[O-]
→ C=COC.CN(C)O: activation energy 31.6 ± 0.6 kcal/mol, ΔE = +3.0 ± 0.6 kcal/mol
→ COC[CH-][N+](C)(C)O: activation energy 41.5 ± 0.6 kcal/mol, ΔE = +33.8 ± 0.6 kcal/mol  ([1,3] hydrogen shift)
→ C=[N+](C)CCOC.[OH-]: activation energy 44.4 ± 0.6 kcal/mol, ΔE = +20.4 ± 0.6 kcal/mol  (loss of hydroxide)
→ COCCON(C)C: activation energy 61.8 ± 0.6 kcal/mol, ΔE = -8.3 ± 0.6 kcal/mol  ([1,2] shift of a group)
→ CO[N+](C)(C)CC[O-]: activation energy 75.6 ± 0.6 kcal/mol, ΔE = +32.8 ± 0.6 kcal/mol  ([1,5] shift of a group)
→ C=C.C[N+](C)=O.C[O-]: activation energy 76.4 ± 2.1 kcal/mol, ΔE = +69.0 ± 2.1 kcal/mol


Start: CCCC[N+](C)(C)[O-]
→ C=CCC.CN(C)O: activation energy 29.3 ± 0.6 kcal/mol, ΔE = +6.9 ± 0.6 kcal/mol
→ C=[N+](C)CCCC.[OH-]: activation energy 42.6 ± 0.6 kcal/mol, ΔE = +18.4 ± 0.6 kcal/mol  (loss of hydroxide)
→ CCC[CH-][N+](C)(C)O: activation energy 45.4 ± 0.6 kcal/mol, ΔE = +40.4 ± 0.6 kcal/mol  ([1,3] hydrogen shift)
→ CCCC(O)N(C)C: activation energy 45.8 ± 0.6 kcal/mol, ΔE = -46.7 ± 0.6 kcal/mol
→ CCCCON(C)C: activation energy 61.0 ± 0.6 kcal/mol, ΔE = -10.2 ± 0.6 kcal/mol  ([1,2] shift of a group)
→ CCCCN(C)OC: activation energy 64.0 ± 0.6 kcal/mol, ΔE = -8.4 ± 0.6 kcal/mol  ([1,2] shift of a group)


Start: C#CCCC[N+](C)(C)[O-]
→ C#CCC=C.CN(C)O: activation energy 30.8 ± 0.6 kcal/mol, ΔE = +7.9 ± 0.6 kcal/mol
→ C#CCCC[N+](=C)C.[OH-]: activation energy 43.1 ± 0.6 kcal/mol, ΔE = +18.9 ± 0.6 kcal/mol  (loss of hydroxide)
→ C#CCC[CH-][N+](C)(C)O: activation energy 44.8 ± 0.6 kcal/mol, ΔE = +39.5 ± 0.6 kcal/mol  ([1,3] hydrogen shift)
→ C#CCCCON(C)C: activation energy 61.4 ± 0.6 kcal/mol, ΔE = -9.5 ± 0.6 kcal/mol  ([1,2] shift of a group)
→ C#CCC=O.CN(C)C: activation energy 89.2 ± 0.7 kcal/mol, ΔE = -25.7 ± 0.6 kcal/mol


Start: C[N+](C)([O-])CCC1CCC1
→ C=CC1CCC1.CN(C)O: activation energy 29.5 ± 0.7 kcal/mol, ΔE = +6.8 ± 0.7 kcal/mol
→ CN(C)C(O)CC1CCC1: activation energy 45.0 ± 0.7 kcal/mol, ΔE = -46.3 ± 0.7 kcal/mol
→ CCC(C=O)CCN(C)C: activation energy 76.1 ± 0.7 kcal/mol, ΔE = -57.0 ± 0.7 kcal/mol


Start: CCC[N+](C)(C)[O-]
→ C=CC.CN(C)O: activation energy 29.6 ± 0.5 kcal/mol, ΔE = +6.5 ± 0.5 kcal/mol  (loss of propene)
→ C=[N+](C)CCC.[OH-]: activation energy 42.0 ± 0.5 kcal/mol, ΔE = +17.1 ± 0.5 kcal/mol  (loss of hydroxide)
→ CC[CH-][N+](C)(C)O: activation energy 44.8 ± 0.5 kcal/mol, ΔE = +39.8 ± 0.5 kcal/mol  ([1,3] hydrogen shift)
→ CCC(O)N(C)C: activation energy 44.8 ± 0.5 kcal/mol, ΔE = -46.7 ± 0.5 kcal/mol
→ CCCON(C)C: activation energy 61.5 ± 0.6 kcal/mol, ΔE = -10.2 ± 0.5 kcal/mol  ([1,2] shift of a group)


Start: CC(=O)OCC[N+](C)(C)[O-]
→ C=COC(C)=O.CN(C)O: activation energy 31.9 ± 0.7 kcal/mol, ΔE = +7.3 ± 0.7 kcal/mol
→ C=[N+](C)CCOC(C)=O.[OH-]: activation energy 44.9 ± 0.7 kcal/mol, ΔE = +19.9 ± 0.7 kcal/mol  (loss of hydroxide)
→ CC(=O)OCCON(C)C: activation energy 59.2 ± 0.7 kcal/mol, ΔE = -9.5 ± 0.7 kcal/mol  ([1,2] shift of a group)
→ CON(C)CCOC(C)=O: activation energy 62.1 ± 0.7 kcal/mol, ΔE = -7.8 ± 0.7 kcal/mol  ([1,2] shift of a group)


Start: C=C(C)CC[N+](C)(C)[O-]
→ C=CC(=C)C.CN(C)O: activation energy 27.1 ± 0.6 kcal/mol, ΔE = +2.8 ± 0.6 kcal/mol
→ C=C(C)CC[N+](=C)C.[OH-]: activation energy 42.5 ± 0.6 kcal/mol, ΔE = +18.0 ± 0.7 kcal/mol  (loss of hydroxide)
→ C=C(C)C[CH-][N+](C)(C)O: activation energy 45.0 ± 0.7 kcal/mol, ΔE = +37.4 ± 0.6 kcal/mol  ([1,3] hydrogen shift)
→ CN(C)CCC1(C)CO1: activation energy 45.6 ± 0.6 kcal/mol, ΔE = -32.1 ± 0.6 kcal/mol
→ C=C(C)CC(O)N(C)C: activation energy 45.6 ± 0.7 kcal/mol, ΔE = -47.3 ± 0.6 kcal/mol
→ C=C(C)CCN(C)OC: activation energy 62.6 ± 0.7 kcal/mol, ΔE = -9.2 ± 0.6 kcal/mol  ([1,2] shift of a group)
→ C=C.C=C(C)ON(C)C: activation energy 67.5 ± 0.8 kcal/mol, ΔE = +10.7 ± 0.6 kcal/mol  (loss of ethylene)